Easiest reactions found, calculated (electronic energies, gas phase; reactants and products apart; closed-shell steps only)

From CCOC(C)(F)NC

| product | barrier (kcal/mol) | reaction energy (kcal/mol) | kind |
|---|---|---|---|
| C=C(NC)OCC.F | 31.8 ± 0.6 | 19.4 ± 0.6 | loss of hydrogen fluoride |
| CCO/C(C)=N/C.F | 35.8 ± 0.6 | 9.2 ± 0.6 | loss of hydrogen fluoride |
| C/N=C(\C)F.CCO | 59.0 ± 0.6 | 18.4 ± 0.6 | loss of ethanol |
| C/N=C(/C)F.CCO | 61.0 ± 0.6 | 17.5 ± 0.6 | loss of ethanol |
| C=C(F)NC.CCO | 67.0 ± 0.6 | 26.7 ± 0.6 | loss of ethanol |
| CCF.CNC(C)=O | 69.0 ± 0.6 | -2.4 ± 0.6 |  |

From C=C1CC=C2CNCC12

| product | barrier (kcal/mol) | reaction energy (kcal/mol) | kind |
|---|---|---|---|
| C=C1C=CC2=C1CNC2.[H][H] | 66.6 ± 0.7 | 27.9 ± 0.6 | loss of hydrogen |
| C=C1CCC(=C)C1C=N | 71.3 ± 0.6 | 0.0 ± 0.6 |  |
| C=C1C=CC(CNC)=C1 | 71.9 ± 0.6 | 3.7 ± 0.6 |  |
| C=NCC1C=CCC1=C | 94.9 ± 2.1 | 7.5 ± 0.6 |  |

From CC1=NCCC=CC1=S

| product | barrier (kcal/mol) | reaction energy (kcal/mol) | kind |
|---|---|---|---|
| CC1=[NH+]CC=CC=C1[S-] | 48.7 ± 0.6 | 9.1 ± 0.6 | hydrogen shift |
| CC1=C2SC2CCC=N1 | 57.1 ± 0.6 | 13.3 ± 0.6 |  |
| C=C1[N-]CCC=CC1=[SH+] | 57.2 ± 2.1 | 47.1 ± 2.1 | [1,4] hydrogen shift |
| C=C[C@@H]1C(=S)[C@]1(C)N=C | 57.2 ± 0.7 | 43.7 ± 0.7 | [3,3] sigmatropic shift |
| CC1=C(S)C=CCC=N1 | 62.1 ± 2.1 | -3.5 ± 0.6 | [1,5] hydrogen shift |
| C[C@@]12N=CC[C@@H]1CC2=S | 63.8 ± 2.1 | 3.1 ± 0.6 |  |
| C=C1NCCC=CC1=S | 64.7 ± 0.6 | 6.2 ± 0.6 | [1,3] hydrogen shift |

From CC[C@@H]1OCC[C@@]([SiH3])(CC)S1

| product | barrier (kcal/mol) | reaction energy (kcal/mol) | kind |
|---|---|---|---|
| CC[C@@H]1CCO[C@@H](CC)S[SiH2]1 | 64.1 ± 0.8 | -23.6 ± 0.8 |  |
| C/C=C/OCCC([SiH3])(S)CC | 64.9 ± 0.8 | 18.3 ± 0.8 |  |
| CC/C([SiH3])=C/COC(S)CC | 68.4 ± 2.1 | 18.4 ± 0.8 |  |
| C/C=C/SC([SiH3])(CC)CCO | 73.4 ± 0.8 | 13.7 ± 0.8 |  |

From CC[C@@H](C)O[C@H](S)CO

| product | barrier (kcal/mol) | reaction energy (kcal/mol) | kind |
|---|---|---|---|
| CCC(C)O.OCC=S | 38.5 ± 0.6 | 17.8 ± 0.6 |  |
| CCC(C)O/C=C/O.S | 62.1 ± 0.7 | 25.5 ± 0.6 | loss of hydrogen sulfide |
| C=C(S)OC(C)CC.O | 76.5 ± 0.6 | 12.0 ± 0.6 | loss of water |
| CCC(C)O.O/C=C/S | 78.8 ± 0.6 | 17.3 ± 0.6 |  |
| CCC(C)O[SH+][CH-]CO | 82.8 ± 0.6 | 49.0 ± 0.6 | [1,2] shift of a group |
| CCC(C)OC=S.CO | 83.6 ± 0.7 | 15.2 ± 0.6 | loss of methanol |

From [OH+]=C(CCCl)O[B-](F)(F)F

| product | barrier (kcal/mol) | reaction energy (kcal/mol) | kind |
|---|---|---|---|
| C=CC(=[OH+])O[B-](F)(F)F.Cl | 61.4 ± 0.7 | 16.7 ± 0.7 | loss of hydrogen chloride |
| C=C.Cl.FB(F)F.O=C=O | 69.4 ± 0.7 | 28.6 ± 0.7 |  |
| FB(F)F.OC(O)=CCCl | 77.0 ± 0.7 | 36.9 ± 0.7 |  |
| CC(Cl)C(=[OH+])O[B-](F)(F)F | 85.6 ± 0.8 | 2.7 ± 0.7 |  |

From C=NCN1CC1.N=C(N)S

| product | barrier (kcal/mol) | reaction energy (kcal/mol) | kind |
|---|---|---|---|
| N=C(S)NCNCN1CC1 | 23.9 ± 0.7 | -17.2 ± 0.7 | addition |
| NC(N)(S)C/N=C\N1CC1 | 43.2 ± 0.7 | -16.3 ± 0.7 | addition |

From C[C@]12N[C@H]1N2

| product | barrier (kcal/mol) | reaction energy (kcal/mol) | kind |
|---|---|---|---|
| CC(=N)C=N | 14.4 ± 0.3 | -58.8 ± 0.4 |  |